Isomers, calculated energies in kcal/mol (electronic energies, gas phase; best shapes found; from a machine-learned potential, ±0.5 kcal/mol)

C=C/C(O)=C/C(=O)OC  0
C=CC(=O)CC(=O)OC  5
COC(=O)C1CCC1=O  7
C=C/C(O)=C\C(=O)OC  9
COC(=O)[C@@H]1C(=O)[C@@H]1C  27
C=C=C(O)CC(=O)OC  29
COC(=O)CC1=CCO1  32